Computed activation energies (electronic energies, gas phase; relative to separate molecules)

Reactions of C=CC(CO)CN=C
1. C=NC/C=C/C.C=O; barrier 47 ± 1 kcal/mol
2. C=CC1CNCOC1; barrier 54 ± 1 kcal/mol
3. OCC1=CCCNC1; barrier 58 ± 1 kcal/mol
4. C=CC(=C)CN=C.O; barrier 68 ± 1 kcal/mol
5. C=NC[C@H]1CO[C@@H]1C; barrier 71 ± 1 kcal/mol
6. C=N[C@H]1[C@H](C)[C@@H]1CO; barrier 77 ± 1 kcal/mol

Reactions of C=CCN=C=N.c1ccoc1
1. C=CCN(C#N)C1CC=CO1; barrier 37 ± 1 kcal/mol
2. C=C/C=N/C(=N)C1CC=CO1; barrier 41 ± 1 kcal/mol
3. N=C=N/C=C\CC1C=COC1; barrier 42 ± 1 kcal/mol
4. C=C/C=N/C(=N)C1C=COC1; barrier 44 ± 1 kcal/mol
5. C=CCN=C=NC1C=CCO1; barrier 48 ± 1 kcal/mol
6. C=CCN=C=NC1C=COC1; barrier 51 ± 1 kcal/mol
7. CC(CN=C=N)c1ccco1; barrier 90 ± 1 kcal/mol

Reactions of C=CCN=C=N.P
1. CC(P)CN=C=N; barrier 47 ± 1 kcal/mol
2. N=C=NCCCP; barrier 47 ± 1 kcal/mol
3. C=CCNC(=N)P; barrier 53 ± 1 kcal/mol
4. C=CCN(P)C=N; barrier 56 ± 1 kcal/mol

Reactions of CNSC(C)(NC)C(C)=O
1. CN/C(C)=C(/C)O.CN=S; barrier 42 ± 1 kcal/mol
2. C=N.CNS/C(C)=C(/C)O; barrier 60 ± 1 kcal/mol

Reactions of CC1=CCC1N(C)C(N)=O
1. CC1=CCC1N(C)C(=N)O; barrier 45 ± 1 kcal/mol
2. CC1=CCC1[NH+](C)C(=N)[O-]; barrier 47 ± 1 kcal/mol
3. C=NC(N)=O.CC1=CCC1; barrier 63 ± 1 kcal/mol
4. CN1C(=N)O[C@]2(C)CC[C@H]12; barrier 71 ± 1 kcal/mol
5. C[C@H]1[C@H]2C[C@@H]1N(C)C(=O)N2; barrier 78 ± 1 kcal/mol
6. CC1=CC=C1.CNC(N)=O; barrier 92 ± 1 kcal/mol

Reactions of C=CC(=C)C.N=C=NCC(N)=O
1. C=C(C)C(C)C(=N)/N=C/C(N)=O; barrier 41 ± 2 kcal/mol
2. CC(C)=CCN=C=NCC(N)=O; barrier 43 ± 1 kcal/mol
3. C=C(C)C(C)NC(=O)CN=C=N; barrier 61 ± 1 kcal/mol